Calculated start, saddle point and product (gas phase, no zero-point energy; from a machine-learned potential, ±0.9 kcal/mol)

C=CC(OC/C=C\C(F)F)C(F)F → C/C=C/C(F)F.O=C/C=C\C(F)F

Start (Å)
C -1.83 -0.77 2.17
C -1.94 -0.18 0.98
C -1.22 1.09 0.65
O -0.38 0.96 -0.49
C 0.76 0.17 -0.23
C 1.59 0.17 -1.47
C 2.41 -0.80 -1.87
C -2.17 2.22 0.29
F -3.07 1.82 -0.64
F -2.87 2.59 1.40
C 2.61 -2.08 -1.13
F 3.73 -2.70 -1.57
F 2.77 -1.86 0.21
H -1.22 -0.36 2.95
H -2.37 -1.69 2.38
H -2.55 -0.59 0.19
H -0.63 1.43 1.51
H 0.48 -0.84 0.07
H 1.33 0.60 0.60
H 1.50 1.07 -2.07
H 2.98 -0.70 -2.78
H -1.64 3.09 -0.10
H 1.78 -2.79 -1.24

Saddle point (Å), 45.9 kcal/mol above the start
C -0.90 -0.84 1.29
C -1.77 0.12 0.77
C -1.39 1.44 0.97
O 0.21 1.53 -0.05
C 0.94 0.45 -0.04
C 1.16 -0.17 -1.39
C 1.71 -1.35 -1.70
C -2.09 2.58 0.31
F -2.84 2.16 -0.74
F -2.95 3.16 1.20
C 2.21 -2.39 -0.76
F 3.48 -2.74 -1.10
F 2.26 -1.95 0.53
H -0.43 -0.66 2.25
H -1.04 -1.89 1.04
H -2.40 -0.12 -0.07
H -0.89 1.71 1.89
H 0.23 -0.47 0.55
H 1.79 0.44 0.64
H 0.79 0.45 -2.20
H 1.78 -1.64 -2.74
H -1.40 3.34 -0.05
H 1.61 -3.30 -0.77

Product (Å), -1.1 kcal/mol from the start
C -1.00 -1.53 1.50
C -1.63 -0.39 0.77
C -1.59 0.88 1.19
O 0.88 2.44 -0.37
C 1.26 1.28 -0.38
C 1.30 0.53 -1.65
C 1.77 -0.70 -1.87
C -2.21 2.01 0.45
F -2.91 1.57 -0.63
F -3.09 2.66 1.26
C 2.39 -1.67 -0.90
F 3.60 -2.05 -1.38
F 2.59 -1.14 0.33
H -0.56 -1.20 2.44
H -1.75 -2.30 1.72
H -2.14 -0.61 -0.16
H -1.08 1.15 2.10
H -0.23 -2.00 0.90
H 1.56 0.78 0.54
H 0.89 1.08 -2.49
H 1.73 -1.11 -2.87
H -1.49 2.75 0.10
H 1.78 -2.57 -0.79

Changing bonds at start, saddle and product (Å; atoms numbered as listed): C3–O4 1.41, 1.90, 3.31; C5–H18 1.09, 1.31, 3.83; C1–H18 3.12, 1.40, 1.09